Computed reactions, easiest found (electronic energies, gas phase; reactants and products apart; ±0.8 kcal/mol)

reaction, reaction energy, barrier (kcal/mol)
NCC1C=NO1.O=C(O)C(O)F >> O[C@H](F)C(O)(O)NC[C@@H]1C=NO1  -5  32
N=C=CC(=O)Cl.OC1CSCO1 >> Cl.N=C=CC(=O)OC1CSCO1  -6  30
N=C=CC(=O)Cl.OC1CSCO1 >> N=C[C@H](C(=O)Cl)[C@]1(O)CSCO1  -26  39
N=C=CC(=O)Cl.OC1CSCO1 >> N=C=C[C@](O)(Cl)O[C@@H]1CSCO1  0  44
N=C=CC(=O)Cl.OC1CSCO1 >> N=C(/C=C(\O)Cl)[C@H]1O[C@H](O)CS1  -14  53